Partners for NCC1CO1: lowest calculated barriers found (gas phase, no zero-point energy; relative to separate molecules; closed-shell steps only; from a machine-learned potential, ±0.5 kcal/mol)

- vinyl alcohol → C=COC(CN)CO (barrier 43.7 kcal/mol, reaction energy -26.7 kcal/mol)
- ethanol → CCOCC(O)CN (barrier 46.6 kcal/mol, reaction energy -29.5 kcal/mol)
- hydrazine → NCC(O)CNN (barrier 48.7 kcal/mol, reaction energy -33.4 kcal/mol)
- boron trifluoride → C=[O+]C(CN)[B-](F)(F)F (barrier 49.9 kcal/mol, reaction energy 24.1 kcal/mol)
- hydrogen cyanide → N=CNCC1CO1 (barrier 50.6 kcal/mol, reaction energy -14.0 kcal/mol)
- ammonia → NCC(N)CO (barrier 51.5 kcal/mol, reaction energy -29.3 kcal/mol)